Isomers by computed energy, kJ/mol (electronic energies, gas phase; best shapes found)

C=CC#CC(C)(N)N < C=C/C=C1/NC1(C)N < CC=C=C1CC1(N)N < C=C=C=[C-]C(C)(N)[NH3+]
0, 13 ± 2, 75 ± 3, 249 ± 2

CCC1(CC)C[SiH2]OC1C < CCC(C=O)(CC)C[SiH2]C < CCC(CC)(C[SiH3])C(C)=O < C=C(O)C(CC)(CC)C[SiH3]
0, 107 ± 3, 127 ± 3, 179 ± 3

C[C@@H](O)ON(C)[C@@H]1CCSO1 < C[C@H]1OCC[C@H](OS)N(C)O1 < C=C[C@H](OS)N(C)O[C@@H](C)O
0, 52 ± 3, 78 ± 3

CCCC(=CN)CCC < C/C=C/C(CN)CCC < CCC[C@]1(CN)C[C@H]1C
0, 14 ± 3, 37 ± 3

Nc1ccc(C2CS2)cc1 < C=C(S)c1ccc(N)cc1 < Nc1ccc(/C=C/S)cc1 < Nc1ccc(CC=S)cc1 < NC1=CC/C(=C\C=S)C=C1
0, 2 ± 3, 3 ± 3, 11 ± 3, 108 ± 3

CC/C=C1/CC(O)CO1 < C=C(CCC)OCC=O < CC/C=C(/C)OCC=O < CCC=C=CC(O)CO
0, 49 ± 2, 54 ± 2, 103 ± 2